Calculated relative energies of isomers, kcal/mol (electronic energies, gas phase; best shapes found; ±0.5 kcal/mol)

C[Si]1(C)CCC1=O < C[Si]1(C)CC=C1O < C[SiH](C)CC=C=O < C[Si]1(C)CC[C]O1
0.0, 3.7, 4.5, 10.3